Easiest reactions found, calculated (gas phase, no zero-point energy; reactants and products apart; closed-shell steps only; from a machine-learned potential)

product, barrier, reaction energy (kcal/mol)

# CC#CN(C)C#CCC
CCC1=C=[N+](C)[C-]=C1C	62.2 ± 2.1	21.6 ± 2.1  (ring closure (ring of 5))
CC#CN(C)C=C1CC1	93.0 ± 0.6	-1.3 ± 0.6
# C=C1NCON1.N#CC1CP1O
N=C(CC1=NCON1)C1CP1O	13.2 ± 0.9	-27.0 ± 0.8  (addition)
N#C[C@H]1CP1OC[C@H]1NCON1	58.7 ± 0.8	-11.7 ± 0.8  (addition)
# NSC1(N)C=CN1
N=C/C=C(/N)SN	14.4 ± 0.5	-24.4 ± 0.5  (ring opening)
# OCC1=C(F)OCCS1
C=C.O=C(F)C(=S)CO	37.8 ± 0.6	15.1 ± 0.7  (retro-[4+2] cycloaddition)
F[C@H]1OCCS[C@@]12CO2	73.8 ± 0.6	9.3 ± 0.6
C=CO/C(F)=C(\S)CO	74.8 ± 2.1	20.9 ± 0.6
C=COC(F)C(=S)CO	80.0 ± 0.7	15.5 ± 0.6
C=O.FC1=CSCCO1	103.1 ± 0.7	19.8 ± 0.6  (loss of formaldehyde)
# C=C(C)[C@H]1BN=C[C@@H]1N
C=C(C)C1[BH-]=NCC1=[NH2+]	38.8 ± 0.7	16.8 ± 0.6  ([1,2] hydrogen shift)
B=N[C@H]1CC(C)=C[C@H]1N	41.2 ± 0.6	-14.5 ± 0.7  ([3,3] sigmatropic shift)
CC(C)=CB/N=C\C=N	46.2 ± 0.7	-5.6 ± 0.6
C=C(C)/C=[BH-]/N=C\C=[NH2+]	54.8 ± 2.1	31.2 ± 2.1  (ring opening)
[C-]#[N+]BC(CN)C(=C)C	78.9 ± 0.7	5.8 ± 0.6
# CC(O)=C=CONS
C/C(O)=C\C=O.N=S	24.9 ± 0.6	-31.0 ± 2.1
CC(O)=C=CO.N=S	44.4 ± 0.6	-3.8 ± 2.1
# CC#CNSCO
CC=C=N.OC=S	31.9 ± 0.5	-13.9 ± 0.5
C=O.CC=C=[NH+][S-]	39.0 ± 0.5	26.1 ± 0.5  (loss of formaldehyde)
C=O.CC#CNS	60.2 ± 0.5	22.4 ± 0.5  (loss of formaldehyde)
# CC#CB(OCS)C(F)CC
C=S.CC#CB(O)C(F)CC	46.8 ± 0.8	16.6 ± 0.8
C/C=C1/SCOB1C(F)CC	60.3 ± 0.8	-22.2 ± 0.8
CC=C=[B-](OC=[SH+])C(F)CC	67.8 ± 2.1	49.0 ± 0.8  ([1,5] hydrogen shift)
CC1=CB(OCS)C(F)CC1	90.8 ± 0.8	-26.4 ± 0.8
# O=C1OCC2OC1=C(Cl)C2=O
O=C1OCC2OC2=C(Cl)C1=O	40.0 ± 0.8	9.1 ± 0.8  ([1,5] shift of a group)
O=C=C1O[C@H](C=O)C(=O)[C@H]1Cl	60.8 ± 0.8	-2.8 ± 0.8
O=C1OCc2oc1c(Cl)c2O	82.3 ± 0.8	49.4 ± 0.8  ([1,3] hydrogen shift)
# CN1C=C1S.OC1CS[SiH2]1
C[NH+]1[CH-]C1(S)OC1CS[SiH2]1	16.4 ± 0.7	-13.1 ± 0.7  (addition)
# COC1(N)CCSC1
CO.N=C1CCSC1	54.1 ± 0.6	16.4 ± 0.6  (loss of methanol)
CO.NC1=CSCC1	58.9 ± 0.6	17.8 ± 0.6  (loss of methanol)
CO.NC1=CCSC1	61.0 ± 0.6	17.3 ± 0.6  (loss of methanol)
COC1=CSCC1.N	71.6 ± 0.6	16.8 ± 0.6  (loss of ammonia)
COC1=CCSC1.N	78.0 ± 0.6	16.1 ± 0.6  (loss of ammonia)
COC(=N)CCSC	79.5 ± 0.6	4.4 ± 0.6
CCSCC(=N)OC	94.6 ± 0.6	3.0 ± 0.6
# C#C/C(C)=C(\C)[SiH2]C
C=C=C(C)C(=C)[SiH2]C	47.6 ± 0.6	-1.6 ± 0.6  ([1,5] hydrogen shift)
C=C=C(C)/C(C)=[SiH]\C	68.2 ± 0.6	17.7 ± 0.6  ([1,5] hydrogen shift)
C#C/C(C)=C\C[SiH2]C	71.2 ± 2.1	-2.3 ± 0.6
C=C=C(C)C1(C)C[SiH2]1	79.1 ± 0.6	19.0 ± 0.6
CC=C=C(C)C(C)=[SiH2]	105.5 ± 0.6	24.4 ± 0.6  ([1,5] shift of a group)
C#C.C=C=C(C)[SiH2]C	112.9 ± 0.6	39.4 ± 0.6  (loss of acetylene)